Easiest reactions found, calculated (gas phase, electronic energies; reactants and products apart; closed-shell steps only; machine-learned potential)

From CC(C[SiH3])=C1COC1

| product | barrier (kcal/mol) | reaction energy (kcal/mol) |
|---|---|---|
| C=C=C(C)C[SiH3].C=O | 49.0 ± 2.1 | 19.7 ± 0.6 |
| C=C1COC1(C)C[SiH3] | 50.1 ± 2.1 | -3.9 ± 0.6 |
| C=C(C)C1=COC1.[SiH4] | 62.5 ± 0.6 | 28.4 ± 0.6 |

From CC1C=c2occ(F)c2=C=N1

| product | barrier (kcal/mol) | reaction energy (kcal/mol) |
|---|---|---|
| C/C=C/c1occ(F)c1C#N | 1.0 ± 2.1 | -61.0 ± 2.2 |
| CC1C=C=C(/C(F)=C\[O-])C#[N+]1 | 37.6 ± 2.1 | 17.7 ± 2.2 |

From O=C1C=C(O)C(=O)O1.OO

| product | barrier (kcal/mol) | reaction energy (kcal/mol) |
|---|---|---|
| O=C1OC(O)(OO)C=C1O | 37.9 ± 0.4 | -5.5 ± 0.4 |
| O=C1OC(=O)[C@H](OO)[C@H]1O | 62.0 ± 0.4 | -3.3 ± 0.4 |

From C#CC(N)C=O.O=C1OO1

| product | barrier (kcal/mol) | reaction energy (kcal/mol) |
|---|---|---|
| NC(C=O)C1=CO1.O=C=O | 2.5 ± 0.7 | -48.4 ± 0.7 |
| NC(C=O)c1coc(=O)o1 | 5.6 ± 0.7 | -117.0 ± 0.7 |
| C#CC(C=O)NC1(O)OO1 | 29.5 ± 0.7 | -11.1 ± 0.7 |
| NC(C=O)c1cooc1=O | 43.5 ± 0.7 | -64.3 ± 0.7 |

From C=NC1=C(CS)C=CC1

| product | barrier (kcal/mol) | reaction energy (kcal/mol) |
|---|---|---|
| C=NC1=CCC=C1CS | 33.9 ± 0.6 | 1.6 ± 0.6 |
| C=NC1C=CC=C1CS | 36.5 ± 0.6 | 9.0 ± 0.6 |
| C/N=C1/CC=C/C1=C/S | 38.4 ± 0.7 | 3.5 ± 0.6 |
| C1=CC2=C(C1)NCSC2 | 42.5 ± 0.7 | -15.5 ± 0.6 |
| C=N[C@H]1CC=C[C@@]12CS2 | 55.1 ± 0.6 | 4.3 ± 0.6 |
| C/N=C1\CC=CC12CS2 | 55.5 ± 0.7 | -0.4 ± 0.6 |
| C1=CC2CSCN=C2C1 | 56.3 ± 0.6 | -14.4 ± 0.6 |

From CC(C)(C)C1=CC(=O)OC1=O.O=[O+][O-]

| product | barrier (kcal/mol) | reaction energy (kcal/mol) |
|---|---|---|
| CC(C)(C)[C@]12OOO[C@H]1C(=O)OC2=O | 7.8 ± 0.6 | -45.4 ± 0.6 |

From C=C=COC(N)CC

| product | barrier (kcal/mol) | reaction energy (kcal/mol) |
|---|---|---|
| C=CC=O.CCC=N | 35.4 ± 0.6 | -6.6 ± 0.6 |
| C=C=CO.CCC=N | 48.5 ± 0.6 | 18.1 ± 0.6 |
| C#CC.CCC(N)=O | 50.0 ± 0.6 | -12.9 ± 0.6 |
| CCC1NCC=CO1 | 72.0 ± 0.6 | -28.8 ± 0.6 |

From C=NCC(C)C1(F)CC1

| product | barrier (kcal/mol) | reaction energy (kcal/mol) |
|---|---|---|
| C=NCCC/C(F)=C\C | 58.6 ± 0.7 | -7.7 ± 0.6 |
| C=CC1(F)CC1.C=NC | 59.0 ± 0.7 | 26.8 ± 0.6 |
| C=NCC(C)C(=C)CF | 67.4 ± 2.1 | -4.4 ± 0.6 |
| C=NCC(C)=C1CC1.F | 69.4 ± 0.6 | 22.2 ± 0.6 |
| C=NC/C(C)=C(\F)CC | 77.5 ± 2.1 | -8.8 ± 0.6 |
| C#N.CC(C)C1(F)CC1 | 79.2 ± 2.1 | 0.7 ± 0.6 |